Calculated relative energies of isomers, kcal/mol (gas phase, no zero-point energy; best shapes found; machine-learned potential, ±0.3 kcal/mol)

OCC1CCOCC1  0.0
CCC(CO)CC=O  0.5
C[C@H]1OCC[C@H]1CO  2.3
OC1CCCOCC1  2.9
C=CC(CO)CCO  12.8
OCCC1(CO)CC1  18.3

C=C(C=O)c1ccco1  0.0
O=C=C/C=C1\CC=CO1  19.2
O=C1CC1c1ccco1  25.0